Computed reactant, transition state and product (gas phase, no zero-point energy; machine-learned potential, ±0.5 kcal/mol)

C[S+](C)CS(=O)[O-] → CSCS(C)(=O)=O ([1,3] shift of a group)

Reactant (Å):
O -2.21 2.31 -0.12
S -0.80 1.99 -0.29
O -0.08 1.73 0.98
C -1.06 0.16 -0.94
S 0.16 -1.07 -0.51
C 1.71 -0.17 -0.56
C -0.10 -1.23 1.25
H -1.99 -0.17 -0.48
H -1.16 0.15 -2.02
H 1.65 0.67 0.12
H 2.49 -0.88 -0.29
H 1.85 0.16 -1.59
H 0.71 -1.83 1.65
H -0.14 -0.23 1.67
H -1.04 -1.76 1.37

Transition state (Å), 31.8 kcal/mol above it:
O -1.50 2.50 -1.09
S -0.66 1.56 -0.37
O -0.69 1.64 1.08
C -1.38 -0.19 -0.74
S -0.01 -1.25 -0.59
C 1.75 0.48 -0.54
C 0.08 -1.48 1.19
H -2.14 -0.34 0.02
H -1.76 -0.19 -1.75
H 1.77 1.02 0.40
H 2.35 -0.42 -0.54
H 1.89 1.08 -1.42
H 1.08 -1.84 1.41
H -0.10 -0.52 1.68
H -0.66 -2.22 1.50

Product (Å), at -35.9 kcal/mol:
O -1.20 2.25 -0.55
S -0.28 1.26 -0.08
O -0.00 1.15 1.32
C -0.88 -0.32 -0.66
S 0.19 -1.72 -0.34
C 1.25 1.48 -0.93
C -0.16 -2.00 1.40
H -1.86 -0.43 -0.19
H -1.02 -0.23 -1.74
H 1.65 2.42 -0.57
H 1.92 0.66 -0.67
H 1.07 1.53 -2.00
H 0.44 -2.86 1.69
H 0.11 -1.14 2.00
H -1.21 -2.25 1.54

Bond lengths, start to saddle to product (Å; atoms in order): S5–C6 1.79, 2.47, 3.42; S2–C6 3.32, 2.66, 1.76